Calculated barriers (gas phase, no zero-point energy; machine-learned potential, ±0.6 kcal/mol)

From C[C@]1(Cl)[C@]2(F)C[C@@]12NO
→ C=C(F)C(C)(Cl)[C]NO: barrier 25.3 kcal/mol

From NC/C(=C/O)OCO
→ C=O.NCC(=O)CO: barrier 35.6 kcal/mol
→ C=O.NC/C(O)=C/O: barrier 46.6 kcal/mol
→ C=C(C=O)OCO.N: barrier 57.9 kcal/mol